Calculated reaction path (electronic energies, gas phase; from a machine-learned potential, ±2 kJ/mol)

N[C@@]1(F)OCCO[C@H]1F → F.N=C1OCCOC1F (loss of hydrogen fluoride)

Start (Å)
N -1.1 -0.4 2.0
C -0.7 -0.3 0.7
F -1.7 -0.8 -0.2
O -0.5 1.1 0.4
C 0.5 1.3 -0.6
C 0.6 0.2 -1.6
O 0.9 -1.0 -1.0
C 0.6 -1.1 0.3
F 1.6 -0.6 1.1
H -1.6 0.4 2.3
H -1.6 -1.3 2.1
H 1.4 1.5 -0.1
H 0.2 2.3 -1.1
H 1.4 0.4 -2.3
H -0.4 0.1 -2.2
H 0.4 -2.2 0.6

Saddle point (Å), 147 kJ/mol above the start
N -1.2 -0.4 1.8
C -0.4 -0.1 0.9
F -1.7 -1.6 -0.2
O -0.3 1.2 0.5
C 0.6 1.4 -0.6
C 0.5 0.2 -1.5
O 1.0 -0.9 -0.9
C 0.7 -1.0 0.4
F 1.8 -0.6 1.2
H -1.9 0.3 2.1
H -1.7 -1.3 1.4
H 1.6 1.6 -0.2
H 0.2 2.3 -1.1
H 1.2 0.4 -2.4
H -0.5 0.1 -1.9
H 0.4 -2.0 0.7

Product (Å), -1 kJ/mol from the start
N -1.4 -0.4 1.5
C -0.5 0.0 0.7
F -1.4 -3.0 1.8
O -0.4 1.3 0.4
C 0.6 1.6 -0.6
C 0.6 0.6 -1.7
O 0.7 -0.8 -1.2
C 0.5 -0.9 0.1
F 1.7 -0.6 0.8
H -2.0 0.3 1.8
H -1.5 -2.1 1.8
H 1.6 1.6 -0.0
H 0.4 2.6 -0.9
H 1.4 0.8 -2.4
H -0.3 0.7 -2.2
H 0.3 -2.0 0.3

Changing bonds at start, saddle and product (Å; atoms numbered as listed): N1–H11 1.01, 1.07, 1.69; C2–F3 1.41, 2.23, 3.36; F3–H11 2.40, 1.55, 0.95


BC/C(C=O)=N\C#C → [O-]/C=C1\CBCC#[N+]1

Start (Å)
B -0.8 0.9 0.9
C -0.9 -0.0 -0.4
C 0.4 -0.8 -0.6
C 0.4 -2.1 -1.2
O -0.6 -2.7 -1.6
N 1.5 -0.3 -0.2
C 1.4 0.8 0.5
C 1.2 1.9 1.0
H -0.7 0.4 2.0
H -1.3 2.0 0.9
H -1.7 -0.7 -0.3
H -1.0 0.6 -1.3
H 1.4 -2.6 -1.3
H 1.2 2.8 1.6

Saddle point (Å), 73 kJ/mol above the start
B 0.1 -0.5 1.4
C -0.5 -0.9 -0.0
C -0.2 0.2 -1.0
C -1.1 0.7 -2.0
O -2.2 0.3 -2.2
N 1.0 0.8 -0.9
C 1.8 0.5 0.1
C 1.4 0.4 1.4
H -0.1 0.7 1.8
H -0.0 -1.3 2.3
H -0.0 -1.8 -0.4
H -1.5 -1.1 -0.0
H -0.7 1.5 -2.6
H 2.0 0.6 2.3

Product (Å), -14 kJ/mol from the start
B 0.1 -0.6 1.4
C -0.4 -1.0 -0.1
C -0.2 0.2 -1.0
C -1.2 0.6 -2.0
O -2.3 0.2 -2.1
N 0.9 0.8 -0.8
C 1.8 0.5 0.1
C 1.2 0.5 1.5
H 0.6 1.4 1.7
H -0.3 -1.2 2.3
H 0.2 -1.9 -0.4
H -1.5 -1.3 -0.1
H -0.8 1.5 -2.6
H 2.0 0.3 2.3

Changing bonds at start, saddle and product (Å; atoms numbered as listed): B1–H9 1.19, 1.30, 2.11; B1–C8 2.25, 1.61, 1.60; C8–H9 2.65, 1.60, 1.10


C[C@@H]1O[C@H](C)[C@@]1(C)F → C=C[C@@](C)(F)[C@H](C)O

Start (Å)
C -1.1 2.0 0.4
C -1.2 0.5 0.2
O -0.7 -0.2 1.3
C -0.2 -1.2 0.4
C 1.1 -1.8 0.9
C -0.3 -0.3 -0.7
C 1.0 0.4 -1.2
F -1.0 -0.8 -1.8
H -1.4 2.5 -0.5
H -0.0 2.3 0.6
H -1.7 2.3 1.2
H -2.3 0.3 0.0
H -0.9 -2.0 0.3
H 1.5 -2.5 0.1
H 1.9 -1.0 1.0
H 1.0 -2.3 1.8
H 1.5 0.8 -0.4
H 1.6 -0.3 -1.7
H 0.7 1.2 -1.9

Saddle point (Å), 273 kJ/mol above the start
C -0.5 1.9 0.4
C -1.1 0.5 0.3
O -1.0 -0.2 1.5
C -0.1 -1.5 0.4
C 1.1 -1.4 1.1
C -0.5 -0.4 -0.7
C 0.7 0.0 -1.6
F -1.4 -1.0 -1.5
H -0.6 2.5 -0.5
H 0.6 1.9 0.7
H -1.0 2.5 1.2
H -2.1 0.6 0.0
H -0.8 -2.3 0.4
H 1.9 -0.9 0.6
H 0.3 -0.5 1.7
H 1.4 -2.3 1.7
H 1.5 0.5 -1.0
H 1.1 -0.8 -2.2
H 0.3 0.8 -2.3

Product (Å), -4 kJ/mol from the start
C -0.1 1.7 0.8
C -1.1 0.7 0.3
O -1.8 0.1 1.5
C 0.3 -1.4 0.3
C 1.6 -1.5 0.4
C -0.5 -0.5 -0.5
C 0.2 0.0 -1.7
F -1.6 -1.2 -1.0
H 0.3 2.2 -0.1
H 0.7 1.2 1.3
H -0.6 2.4 1.4
H -1.9 1.1 -0.3
H -0.3 -2.1 0.9
H 2.2 -0.9 -0.2
H -1.2 -0.1 2.1
H 2.1 -2.2 1.1
H 1.1 0.6 -1.4
H 0.5 -0.8 -2.4
H -0.4 0.7 -2.3

Bond lengths, start to saddle to product (Å; atoms in order): O3–C4 1.45, 1.94, 2.85; C5–H15 1.09, 1.34, 3.54; O3–H15 2.71, 1.35, 0.96